Computed reactions, easiest found (gas phase, electronic energies; products apart)

CCN(C)C=C=CN

| product | barrier (kcal/mol) | reaction energy (kcal/mol) | kind |
|---|---|---|---|
| CC[NH+](C)C=C=C[NH-] | 42.0 ± 0.6 | 36.8 ± 0.6 | [1,5] hydrogen shift |
| CCN(C)/C=C/C=N | 43.6 ± 0.6 | -22.8 ± 0.6 | [1,3] hydrogen shift |
| C/N=C\C=C\N.C=C | 55.6 ± 0.6 | 1.1 ± 0.6 | loss of ethylene |
| C=C.CNC=C=CN | 75.2 ± 0.6 | 21.9 ± 0.6 | loss of ethylene |

---

BrC1=C[C@@H]2CC[C@H]1C2

| product | barrier (kcal/mol) | reaction energy (kcal/mol) | kind |
|---|---|---|---|
| BrC1=CCC=C1.C=C | 47.8 ± 0.6 | 30.5 ± 0.6 | retro-[4+2] cycloaddition |
| Br[C@]12C=CCC[C@H]1C2 | 61.5 ± 2.1 | 10.1 ± 0.6 | [1,3] shift of a group |
| C=C[C@H]1CC=C[C@@H]1Br | 77.1 ± 0.6 | 6.8 ± 0.6 |  |